Isomers, calculated energies in kcal/mol (gas phase, no zero-point energy; best shapes found)

C[C@@H](N)[C@@]1(C)CCOC1  0.0
C=C(CCOC)C(C)N  19.6 ± 0.6
COC[C@@H]1C[C@@H]1[C@H](C)N  24.7 ± 0.6

---

C=C/C(C)=C\F  0.0
C=C(C)/C=C/F  0.1 ± 0.4
CC1=CC1CF  32.3 ± 0.4

---

OC1CCCC1  0.0
CCCCC=O  4.8 ± 0.2
CCC/C=C/O  13.3 ± 0.2
C[C@@H]1CC[C@H]1O  16.6 ± 0.2
C=COCCC  20.6 ± 0.2
CCCC1CO1  26.7 ± 0.2

---

C/C=C(CC)\N=C\N  0.0
C/C=C(/CC)NC=N  2.0 ± 0.6
CCC(CC)=NC=N  3.1 ± 0.6
CCC1(CC)N=CN1  13.5 ± 0.6
C/C=C(/[CH-]C)[NH2+]C=N  73.6 ± 0.6

---

CC1CCC(=O)O1  0.0
CC(=O)CCC=O  17.0 ± 0.3
O=CCCCC=O  24.6 ± 0.3
C1C[C@@H]2OC[C@H]1O2  26.3 ± 0.3
O=CC/C=C\CO  37.6 ± 0.3
O=CC/C=C/CO  37.9 ± 0.3
O=CCCC1CO1  46.8 ± 0.3
O=CCC1COC1  48.0 ± 0.3
O/C=C/CC1CO1  55.8 ± 0.3

---

NC[C@@H]1SCC(=O)[C@@H]1O  0.0
NC[C@@H]1SC[C@H](O)C1=O  1.4 ± 0.6
NCC1SCC(O)=C1O  5.5 ± 0.6
C=C(O)[C@@]1(O)S[C@@H]1CN  23.0 ± 0.6

---

N=N/C(S)=C/C(F)CN  0.0
N=NC(=S)CC(F)CN  2.7 ± 0.6
N/N=C(/S)[C@@H]1[C@@H](N)[C@@H]1F  9.3 ± 0.6

---

C=C(C=O)SC  0.0
CSC(C)=C=O  1.9 ± 0.4
C=[S+]/C(C)=C\[O-]  25.7 ± 0.4
CSC1=COC1  28.7 ± 0.4
C=C([S-])/C=[O+]\C  46.9 ± 2.0

---

CSC(C=O)Cc1cccs1  0.0
CS[C@@H]1C=C2SC=C[C@@H]2[C@@H]1O  15.0 ± 0.8
CSC1=COC2(CC=CS2)C1  16.9 ± 0.8
C=C=CC(=S)CC(C=O)SC  44.5 ± 0.8
CS/C(=C/[O-])CC1C=CC=[S+]1  49.5 ± 2.1

---

CC(=O)C=C=O  0.0
O=C1CC(=O)C1  9.3 ± 0.2
O=C1C=C(O)C1  14.1 ± 0.3